[R]C=CCCl with ethanol (addition): computed barriers against R (gas phase, no zero-point energy; relative to separate molecules; closed-shell steps only; lowest routes found; ±0.03 eV)

R = methylsulfonyl: CCO.CS(=O)(=O)/C=C/CCl → CCOC(CCCl)S(C)(=O)=O

| R | barrier (eV) | reaction energy (eV) |
|---|---|---|
| cyclobutyl | 2.18 | -0.80 |
| propargyl | 2.19 | -0.78 |
| hydroxymethyl | 2.19 | -0.74 |
| H | 2.22 | -0.82 |
| difluoromethyl | 2.25 | -0.84 |
| acetoxy | 2.31 | -1.07 |
| methylsulfonyl | 2.36 | -0.82 |
| acetyl | 2.39 | -0.71 |